Lowest calculated barriers found (gas phase, no zero-point energy; products apart; closed-shell steps only)

# CC1=C=CNNC1C=S
1. CC#CC1NNC=CS1; ΔE = -94 ± 3 kJ/mol, activation energy 60 ± 3 kJ/mol  ([3,3] sigmatropic shift)
2. CC1=C=CN=[NH+]C1C[S-]; ΔE = 74 ± 9 kJ/mol, activation energy 226 ± 3 kJ/mol  ([1,4] hydrogen shift)

---

# C/C=N/CC(S)(Cl)Cl
1. C/C=N/C[C-](Cl)[SH+]Cl; ΔE = 121 ± 2 kJ/mol, activation energy 166 ± 2 kJ/mol  ([1,2] shift of a group)
2. C/C=N/CC(=S)Cl.Cl; ΔE = 46 ± 2 kJ/mol, activation energy 189 ± 2 kJ/mol  (loss of hydrogen chloride)
3. C=NCC.S=C(Cl)Cl; ΔE = 106 ± 2 kJ/mol, activation energy 219 ± 2 kJ/mol
4. C=CNCC(S)(Cl)Cl; ΔE = 28 ± 2 kJ/mol, activation energy 294 ± 2 kJ/mol  ([1,3] hydrogen shift)

---

# C=C[C@H](C#N)O[C@H](N)ON
1. C=CC(O)C#N.N=CON; ΔE = 53 ± 3 kJ/mol, activation energy 211 ± 3 kJ/mol

---

# CN1CN1C(=S)Br
1. C=NC/N=C(\S)Br; ΔE = -120 ± 2 kJ/mol, activation energy 88 ± 2 kJ/mol
2. CN1CSC(Br)=N1; ΔE = -116 ± 2 kJ/mol, activation energy 176 ± 2 kJ/mol  ([1,3] shift of a group)
3. CN1CN2SC12Br; ΔE = 19 ± 2 kJ/mol, activation energy 212 ± 9 kJ/mol

---

# C[C@]12C[C@H]1C[C@]2(Cl)C#N
1. C=CC/C(C)=C(/Cl)C#N; ΔE = -42 ± 3 kJ/mol, activation energy 217 ± 3 kJ/mol

---

# C/C(O)=C1/CPC(C)(C)O1
1. C=C(C)PCC(=O)C(C)O; ΔE = 8 ± 3 kJ/mol, activation energy 198 ± 3 kJ/mol
2. CC(=O)C1CPC(C)(C)O1; ΔE = -37 ± 3 kJ/mol, activation energy 253 ± 3 kJ/mol  ([1,3] hydrogen shift)
3. CC(C)=PC/C(O)=C(/C)O; ΔE = 50 ± 3 kJ/mol, activation energy 265 ± 3 kJ/mol
4. C=C(C)PC/C(O)=C(/C)O; ΔE = 58 ± 3 kJ/mol, activation energy 281 ± 3 kJ/mol
5. C=C(OC(C)(C)P)C(C)=O; ΔE = 65 ± 3 kJ/mol, activation energy 290 ± 3 kJ/mol

---

# CC1(F)BNCC1
1. C=C1BNCC1.F; ΔE = 51 ± 2 kJ/mol, activation energy 215 ± 2 kJ/mol  (loss of hydrogen fluoride)
2. CC1=CCNB1.F; ΔE = 29 ± 2 kJ/mol, activation energy 217 ± 2 kJ/mol  (loss of hydrogen fluoride)
3. BNCCC(=C)F; ΔE = 94 ± 2 kJ/mol, activation energy 243 ± 2 kJ/mol
4. C=CC(C)(F)BN; ΔE = 33 ± 2 kJ/mol, activation energy 416 ± 2 kJ/mol
5. C=NBC(C)(C)F; ΔE = 94 ± 2 kJ/mol, activation energy 486 ± 2 kJ/mol

---

# C1ON2CC1C[SiH2]2
1. C1N[Si@H]2C[C@@H]1CO2; ΔE = -307 ± 2 kJ/mol, activation energy 155 ± 9 kJ/mol
2. C=CCO[SiH2]N=C; ΔE = -156 ± 2 kJ/mol, activation energy 204 ± 2 kJ/mol
3. C[C@H]1CN2O[Si@H]2C1; ΔE = -51 ± 2 kJ/mol, activation energy 329 ± 3 kJ/mol
4. [CH-]1C2CN[O+]1[SiH2]C2; ΔE = 269 ± 2 kJ/mol, activation energy 350 ± 2 kJ/mol